[R]CS(=O)(=O)Cl with methanol: computed barriers for 7 substituents R (gas phase, electronic energies; reactants and products apart; lowest routes found; from a machine-learned potential, ±0.6 kcal/mol)

R = oxiranyl: CO.O=S(=O)(Cl)CC1CO1 → COS(=O)(=O)CC1CO1.Cl

R,barrier / kcal/mol,reaction energy / kcal/mol
bromo,33.8,-10.4
carboxy,35.5,-12.5
trifluoromethoxy,35.6,-11.6
H,35.7,-10.1
hydroxy,40.1,-9.3
oxiranyl,40.3,-10.1
aminomethyl,43.2,-9.3